Isomers by computed energy, kcal/mol (gas phase, no zero-point energy; best shapes found; machine-learned potential, ±0.6 kcal/mol)

| isomer | energy |
|---|---|
| C=C(C)C(C)(F)CC | 0.0 |
| C/C=C/C(C)(F)CC | 0.3 |
| C=CCC(C)(F)CC | 1.6 |
| CCC(C)(F)C1CC1 | 7.3 |

| isomer | energy |
|---|---|
| CC1(C)N=CCC1Cl | 0.0 |
| CC1(C)CC(Cl)C=N1 | 0.1 |
| CC(C)=N/C=C/CCl | 17.2 |
| C=C(C)/N=C/C(C)Cl | 17.4 |
| C=C(C)/N=C/CCCl | 19.1 |
| C=CC(Cl)N=C(C)C | 20.5 |
| CC(C)=N[C@@H]1C[C@H]1Cl | 26.7 |
| C=C(C)N[C@@H]1C[C@H]1Cl | 30.1 |